Addition, calculated (gas phase, no zero-point energy; relative to separate molecules; closed-shell steps only; machine-learned potential)

(barrier, reaction energy; kcal/mol)
C#CCC(=O)O.C=COC | COCCC=C=CC(=O)O | 32.7 ± 0.4 | -25.5 ± 0.4
O=C(O)Cc1ccccc1.O=CO | O=COC1(CC(=O)O)C=CC=CC1 | 49.9 ± 0.5 | 19.8 ± 0.5
C=C/C=C/OC.O=C(O)CC1CCC1 | C=CC(COC)O/C(O)=C\C1CCC1 | 57.1 ± 0.6 | 21.5 ± 0.6
Nc1ccccc1.O=C(O)CO | N=C1C=CC=CC1C(O)(O)CO | 50.8 ± 0.9 | 23.5 ± 0.8
FC(=S)/N=C/Cl.FC1=C(S)C1 | FC(=S)N[C@@H](Cl)[C@@]1(F)CC1=S | 15.7 ± 0.8 | -48.5 ± 0.8
C/N=C(\N)O.C=C=CC1SS1 | C=C[C@@H](C1SS1)[C@@](N)(O)N=C | 35.7 ± 0.8 | -19.5 ± 0.8
C=C/C=C\OC.CCCC(=O)O | C=C=CC(OC)C(O)(O)CCC | 62.4 ± 0.5 | 15.5 ± 0.5
C=C=NC1CC1.COCC#CN | COCC(=C=N)/C(C)=N\C1CC1 | 28.5 ± 0.8 | -45.5 ± 0.8
O=C(O)Cc1ccc(F)cc1.O=CO | O=COC(O)(O)Cc1ccc(F)cc1 | 35.1 ± 1.0 | 1.0 ± 1.0
C[C@@H](F)[C@H](N)F.N=C=C1NS1 | C[C@@H](F)[C@@H](F)N/C(N)=C1\NS1 | 46.4 ± 0.8 | -33.9 ± 0.8
CBC.O=C(O)Cc1ccccc1 | CB(C)C1(CC(=O)O)C=CCC=C1 | 43.0 ± 0.9 | 1.6 ± 0.9
C#CCCC(=O)O.CO | C#CCCC(O)(O)OC | 42.1 ± 0.4 | -0.1 ± 0.4
Cc1cc(C)on1.FC1C=CN1 | CC1=C[C@@](C)(C2=C[C@H](F)N2)ON1 | 61.4 ± 0.9 | 8.3 ± 0.8
C#[N+][O-].NCCC(=O)O | O=C(O)CCN/C=N\O | 16.0 ± 0.6 | -33.2 ± 0.6
C#[N+][O-].O=C(O)CCC(=O)O | O=C(O)CC(/C=N\O)C(=O)O | 45.4 ± 0.8 | -32.9 ± 0.8